Isomers, calculated energies in kJ/mol (gas phase, electronic energies; best shapes found; from a machine-learned potential)

isomer,energy
C=C1OC=NC1=S,0
C1=NC2=C(CS2)O1,102 ± 2
C1=C2OCN=C2S1,159 ± 2
[C-]1=[NH+]C2=C(CS2)O1,228 ± 2

isomer,energy
O=C=C1OCN2N[C@H]2[C@H]1F,0
OC1=C=C(F)C2NN2CO1,62 ± 3
O=C(C#CF)OCN1CN1,93 ± 3
OC1(C#CF)OCN2CN21,107 ± 3

isomer,energy
C/N=C1/CC(C)=CC1Cl,0
CNC1=CC(C)=CC1Cl,1 ± 3
CC1=C[C@H](Cl)[C@@H]2[C@H]1N2C,75 ± 3
CC1=C[C@]2(Cl)[C@H](C1)N2C,83 ± 3

isomer,energy
CCC[S-],0
CC[CH-]S,172 ± 1
C[CH-]CS,223 ± 1

isomer,energy
N#COC1C=NCN1,0
O=C=NN1C=CNC1,64 ± 2
C=NC(C=N)OC#N,77 ± 2

isomer,energy
C=C/C(C(=O)O)=C(\C)O,0
CC1(O)CC=C1C(=O)O,78 ± 2
C[C@]12CC[C@@]1(C(=O)O)O2,123 ± 2
CC(=O)CC=C=C(O)O,177 ± 2

isomer,energy
CO/C(C=O)=C/N,0
CO/C=C(/[O-])C=[NH2+],106 ± 2
CO[C@H]1C(=O)[C@@H]1N,152 ± 2
COC([C]N)C=O,166 ± 2

isomer,energy
Cc1ccc(C[S-])cc1,0
C=C1C=CC(C)([S-])C=C1,82 ± 3
Cc1ccc([CH-]S)cc1,95 ± 3
[CH2-]Sc1ccc(C)cc1,179 ± 3
CC1=C/C=[C-]/CS/C=C\1,418 ± 3

isomer,energy
CC(C)C[S-],0
CC(C)[CH-]S,188 ± 1
C[C-](C)CS,209 ± 2

isomer,energy
C=C1C(=O)[C@H](Br)C[C@@H]1C,0
C=C1C(O)=C(Br)CC1C,17 ± 3
C=C(C=O)C(C)/C=C/Br,91 ± 3
C=C=C(O)C(Br)CC=C,188 ± 3